Easiest reactions found, calculated (gas phase, electronic energies; reactants and products apart)

{
 "reactant": "C=C1CC[C@H]2O[C@@H]1OCS2",
 "reactions_kcal_mol": [
  {
   "product": "C=C(C=O)CCC=S.C=O",
   "barrier": 47,
   "reaction_energy": 28,
   "error": 1,
   "type": "loss of formaldehyde"
  },
  {
   "product": "CC1=COC(SC=O)CC1",
   "barrier": 58,
   "reaction_energy": -11,
   "error": 1
  },
  {
   "product": "C[C@@]12CC[C@H]3O[C@@H]1O[C@@H]2S3",
   "barrier": 61,
   "reaction_energy": -4,
   "error": 2
  },
  {
   "product": "C=C1CCC(SC=O)OC1",
   "barrier": 73,
   "reaction_energy": -5,
   "error": 2
  }
 ]
}
{
 "reactant": "NC(Cl)(Cl)Cl.O=C[SiH]1NN1",
 "reactions_kcal_mol": [
  {
   "product": "OC(NC(Cl)(Cl)Cl)[SiH]1NN1",
   "barrier": 39,
   "reaction_energy": -17,
   "error": 1,
   "type": "addition"
  }
 ]
}
{
 "reactant": "O[C@H]1NCC[C@@]1(F)Cl",
 "reactions_kcal_mol": [
  {
   "product": "NCCC(F)(Cl)C=O",
   "barrier": 37,
   "reaction_energy": 8,
   "error": 1
  },
  {
   "product": "Cl.OC1NCC=C1F",
   "barrier": 55,
   "reaction_energy": 21,
   "error": 1,
   "type": "loss of hydrogen chloride"
  },
  {
   "product": "FC1(Cl)C=NCC1.O",
   "barrier": 58,
   "reaction_energy": 10,
   "error": 1,
   "type": "loss of water"
  },
  {
   "product": "F.OC1NCC=C1Cl",
   "barrier": 66,
   "reaction_energy": 15,
   "error": 1,
   "type": "loss of hydrogen fluoride"
  },
  {
   "product": "O[C@]1(Cl)CCN[C@H]1F",
   "barrier": 68,
   "reaction_energy": -2,
   "error": 1
  },
  {
   "product": "O=C1NCCC1(F)Cl.[H][H]",
   "barrier": 84,
   "reaction_energy": 11,
   "error": 1,
   "type": "loss of hydrogen"
  },
  {
   "product": "O[C@H]1NC[C@H](F)[C@@H]1Cl",
   "barrier": 91,
   "reaction_energy": 3,
   "error": 1
  },
  {
   "product": "C=N[C@H](O)[C@](C)(F)Cl",
   "barrier": 111,
   "reaction_energy": 11,
   "error": 1
  }
 ]
}